Loss of methylamine, calculated reaction energy and barrier (gas phase, no zero-point energy; products apart; closed-shell steps only; ±0.7 kcal/mol)

(reaction energy, barrier; kcal/mol)
CNCCC1CC1>>C=CC1CC1.CN  17.6  69.8
CNC(=O)OCCN>>CN.O=C1NCCO1  11.2  55.2
CN[C@@](O)(CCCl)C[C@H](C)[SiH3]>>CC([SiH3])CC(=O)CCCl.CN  9.7  40.1
CNC(F)CC#CON(C)C>>CN.CN(C)OC#C/C=C/F  26.5  69.0
CN[C@@H](O)[C@@H](C)OC>>CN.COC(C)C=O  17.2  40.0
CC/C(C)=C(\F)C(C)OCN>>CC/C(C)=C(\F)C(C)=O.CN  5.6  69.8